Loss of fluoromethane, calculated reaction energy (gas phase, electronic energies; products apart; closed-shell steps only; ±0.03 eV)

reaction energy in eV
CNC(F)C(C)(C)C | CC(C)(C)C=N.CF | 0.99
C=C=N/C(SF)=C(\N)OC | C=C=NC(=S)C(N)=O.CF | -0.67
CCN(CN)C(F)NC | CCN(C=N)CN.CF | 0.55
OC(CF)C(S)=C=CCl | CF.O=CC(S)=C=CCl | 0.85